Calculated reactions (electronic energies, gas phase; relative to separate molecules; closed-shell steps only; from a machine-learned potential)

Reactions of NCCCCCl

| product | barrier (kJ/mol) | kind |
|---|---|---|
| C1CC[NH2+]C1.[Cl-] | 223 ± 2 | loss of chloride |
| C=CCCN.Cl | 250 ± 2 | loss of hydrogen chloride |
| C=CCCCl.N | 299 ± 2 | loss of ammonia |
| CCCC=N.Cl | 302 ± 2 | loss of hydrogen chloride |
| N=CCCCCl.[H][H] | 443 ± 2 | loss of hydrogen |
| C=N.CCCCl | 447 ± 2 |  |


Reactions of N#CC(Br)OCl.O/N=C1\CC1S

| product | barrier (kJ/mol) | kind |
|---|---|---|
| N=C(S[C@@H]1C/C1=N\O)[C@H](Br)OCl | 205 ± 4 | addition |


Reactions of Nc1c(O)c[nH+]n1[BH2-]C1(F)OC1=O

| product | barrier (kJ/mol) | kind |
|---|---|---|
| NC1=C(O)C=[NH+][BH-](C2(F)OC2=O)N1 | 290 ± 4 |  |


Reactions of C1NC2=C1CN2.C=C=CPC

| product | barrier (kJ/mol) | kind |
|---|---|---|
| C=C(/C=P\C)[C@]12NC[C@H]1CN2 | 21 ± 4 | addition |
| C=C(/C=P\C)[C@]12CN[C@H]1NC2 | 27 ± 3 | addition |
| CPC#CC[C@]12CN[C@H]1NC2 | 61 ± 4 | addition |


Reactions of CP(C)C(Cl)CCCN

| product | barrier (kJ/mol) | kind |
|---|---|---|
| CP(C)/C=C/CCN.Cl | 244 ± 3 | loss of hydrogen chloride |
| C=CCC(Cl)P(C)C.N | 304 ± 3 | loss of ammonia |
| C=N.CCC(Cl)P(C)C | 357 ± 9 |  |


Reactions of O=C1NC2(O)CC=C12

| product | barrier (kJ/mol) | kind |
|---|---|---|
| NC(=O)C1=CCC1=O | 101 ± 2 |  |
| C=CC1=C(O)NC1=O | 114 ± 2 | ring opening |
| [O-]C1=C=CCC(O)=[NH+]1 | 135 ± 9 | ring opening |
| NC1(O)C=CC1=C=O | 249 ± 2 |  |
| OC1=NC2(O)CC=C12 | 288 ± 2 | [1,3] hydrogen shift |
| C/C=C1/C(=O)N=C1O | 336 ± 2 |  |


Reactions of C[C@@H](N)[C@@H](N)SCO

| product | barrier (kJ/mol) | kind |
|---|---|---|
| C=S.C[C@@H](N)[C@@H](N)O | 219 ± 2 |  |
| C=O.C[C@@H](N)[C@@H](N)S | 234 ± 2 | loss of formaldehyde |
| C=CC(N)SCO.N | 296 ± 2 | loss of ammonia |
| CC=N.NCSCO | 429 ± 2 |  |


Reactions of CCC(Cl)c1ccc(Cl)cc1

| product | barrier (kJ/mol) | kind |
|---|---|---|
| C/C=C/c1ccc(Cl)cc1.Cl | 215 ± 3 | loss of hydrogen chloride |
| ClC1=C[C@@H]2CC[C@H](Cl)C2=CC1 | 413 ± 3 |  |
| C=C.ClCc1ccc(Cl)cc1 | 448 ± 3 | loss of ethylene |
| ClC1=C[C@@H]2CC[C@@H](Cl)[C@H]2C=C1 | 520 ± 3 |  |